[1,3] hydrogen shift, calculated (gas phase, no zero-point energy; closed-shell steps only; machine-learned potential)

(reaction energy; kJ/mol)
O=C1CC2CCC(=C1F)C2 → OC1=CC2CCC(=C1F)C2: 45 ± 3
Nc1cc(=O)o[nH]1 → N=C1CC(=O)ON1: 26 ± 2
CNC(P)=C=C=O → C/N=C(\P)C=C=O: -20 ± 2
CCN(C)OC(=O)C(C)O → CCN(C)O/C(O)=C(/C)O: 109 ± 3
CC(=O)NCC(S)CO → C/C(O)=N\CC(S)CO: 54 ± 3
CC(=O)NCC(CO)CC#N → C/C(O)=N\CC(CO)CC#N: 55 ± 3
CC(F)SC(=S)C(=O)NO → CC(F)SC(=S)/C(O)=N\O: 49 ± 3
C#CC1N=C(C)N1C → C#CC1[N-]C(=C)[NH+]1C: 180 ± 2
COCCC(CO)C(=O)O → COCCC(CO)=C(O)O: 98 ± 2
N/C(O)=C\P → NC(=O)CP: -77 ± 1
CC(=O)C(C)C(C)=S → CC(=S)/C(C)=C(/C)O: -5 ± 2
C/C(=N/C#N)C1CC1 → C=C(NC#N)C1CC1: 33 ± 2
CC(C)C(CO)CS(C)(=O)=O → C=S(=O)(O)CC(CO)C(C)C: 205 ± 3
C=NC(N=S)C(=N)CF → C=N/C(N=S)=C(/N)CF: -94 ± 9
CN/C=C(\C)N → C/N=C/C(C)N: -17 ± 2
CON1CBCC=C1O → CON1CBCCC1=O: -75 ± 3
O=C(O)CC(CO)B(O)O → OCC(C=C(O)O)B(O)O: 111 ± 3
CC(C)(O)/N=C1\CN1 → CC(C)(O)NC1=NC1: -32 ± 2
O=CNC(Cl)Cl → O/C=N/C(Cl)Cl: 45 ± 2
CCCC(Cl)(C#N)CC(=O)Cl → CCCC(Cl)(C#N)/C=C(\O)Cl: 75 ± 3
C=CC(N)OC(N)=O → C=CC(N)OC(=N)O: 81 ± 2
O=C1S[C@@]2(F)C[C@@H]1C=N2 → OC1=C2C=NC(F)(C2)S1: 249 ± 3
C=C(CBC)OC(C)=O → C=C(O)OC(=C)CBC: 105 ± 3
CC/N=C1\C=COCC1 → CCNC1=CCOC=C1: 23 ± 3